Computed reactions, easiest found (electronic energies, gas phase; relative to separate molecules; ±0.8 kcal/mol)

reactant: C1=CCN=C1.N#CCC(N)=S
product: N=C(CC(N)=S)C1C=CC=N1
barrier: 27 kcal/mol
reaction energy: -11 kcal/mol

reactant: C1=CCN=C1.N#CCC(N)=S
product: N=C(CC(N)=S)n1cccc1
barrier: 37 kcal/mol
reaction energy: -25 kcal/mol

reactant: C1=CCN=C1.N#CCC(N)=S
product: N=C(CC(N)=S)N1C=C=CC1
barrier: 96 kcal/mol
reaction energy: 48 kcal/mol